Lowest calculated barriers found (gas phase, electronic energies; relative to the pair in contact; ±0.2 kcal/mol)

**C#CC=C.[OH3+]**
- C#CC(C)[OH2+]: barrier 8.0 kcal/mol   reaction energy -6.5 kcal/mol
- C=C/C=C/[OH2+]: barrier 17.2 kcal/mol   reaction energy -15.1 kcal/mol